Calculated reactions, lowest barriers found (gas phase, no zero-point energy; reactants and products apart; machine-learned potential)

Reactant: CC(=O)[C@]1(C)C[C@@H]1N
Product: C/C(O)=C(\C)CC=N
Barrier: 15.2 ± 0.6 kcal/mol
Reaction energy: -0.5 ± 0.6 kcal/mol

Reactant: CC(=O)[C@]1(C)C[C@@H]1N
Product: CC(=O)C(C)/C=C/N
Barrier: 61.1 ± 0.6 kcal/mol
Reaction energy: -6.5 ± 0.6 kcal/mol

Reactant: CC(=O)[C@]1(C)C[C@@H]1N
Product: CC(=O)C(C)(C)C=N
Barrier: 88.6 ± 0.6 kcal/mol
Reaction energy: -8.5 ± 0.6 kcal/mol

Reactant: CC(=O)[C@]1(C)C[C@@H]1N
Product: C.C[C@@]12C[C@@H]1NC2=O
Barrier: 91.7 ± 0.6 kcal/mol
Reaction energy: 19.9 ± 0.6 kcal/mol

Reactant: N[C@@H](O)[C@](F)([SiH3])C[C@H](N)S
Product: N[C@@H](O)[C@](F)([SiH3])C[C@H]([NH3+])[S-]
Barrier: 34.4 ± 0.7 kcal/mol
Reaction energy: 17.8 ± 0.7 kcal/mol

Reactant: N[C@@H](O)[C@](F)([SiH3])C[C@H](N)S
Product: N[C@H]1C[C@](F)([C@@H](N)O)[SiH2]S1.[H][H]
Barrier: 40.1 ± 0.7 kcal/mol
Reaction energy: -5.9 ± 0.7 kcal/mol

Reactant: N[C@@H](O)[C@](F)([SiH3])C[C@H](N)S
Product: N.N[C@H](S)C[C@@](F)([SiH3])C=O
Barrier: 41.0 ± 0.7 kcal/mol
Reaction energy: 14.0 ± 0.7 kcal/mol

Reactant: N[C@@H](O)[C@](F)([SiH3])C[C@H](N)S
Product: N=CC[C@@](F)([SiH3])[C@@H](N)O.S
Barrier: 45.0 ± 0.7 kcal/mol
Reaction energy: 18.1 ± 0.7 kcal/mol

Reactant: N[C@@H](O)[C@](F)([SiH3])C[C@H](N)S
Product: N/C=C/[C@@](F)([SiH3])[C@@H](N)O.S
Barrier: 50.2 ± 0.7 kcal/mol
Reaction energy: 16.2 ± 0.7 kcal/mol

Reactant: N[C@@H](O)[C@](F)([SiH3])C[C@H](N)S
Product: F.N[C@@H](O)/C([SiH3])=C/[C@H](N)S
Barrier: 50.9 ± 0.7 kcal/mol
Reaction energy: 11.3 ± 0.7 kcal/mol

Reactant: N[C@@H](O)[C@](F)([SiH3])C[C@H](N)S
Product: N=C[C@](F)([SiH3])C[C@H](N)S.O
Barrier: 57.5 ± 0.7 kcal/mol
Reaction energy: 15.5 ± 0.7 kcal/mol

Reactant: N[C@@H](O)[C@](F)([SiH3])C[C@H](N)S
Product: F.N/C(O)=C(\[SiH3])CC(N)S
Barrier: 63.7 ± 0.7 kcal/mol
Reaction energy: 2.2 ± 0.7 kcal/mol

Reactant: C=C1C=C=C=C(N)NN1
Product: N=C(N)C#CC1CC1=N
Barrier: 35.5 ± 2.1 kcal/mol
Reaction energy: -34.8 ± 0.7 kcal/mol

Reactant: C=C1C=C=C=C(N)NN1
Product: CC1=CC#CC(N)=NN1
Barrier: 42.8 ± 0.6 kcal/mol
Reaction energy: -21.7 ± 0.6 kcal/mol

Reactant: C=C1C=C=C=C(N)NN1
Product: C=C1C=C=C=C([NH3+])[N-]N1
Barrier: 46.7 ± 0.7 kcal/mol
Reaction energy: 27.9 ± 0.7 kcal/mol

Reactant: C=C1C=C=C=C(N)NN1
Product: C=C1C=C=C=C([NH-])[NH2+]N1
Barrier: 54.7 ± 0.6 kcal/mol
Reaction energy: 23.2 ± 0.7 kcal/mol

Reactant: C=C1C=C=C=C(N)NN1
Product: C=C1CC#CC(=N)NN1
Barrier: 60.8 ± 0.7 kcal/mol
Reaction energy: -12.2 ± 0.6 kcal/mol

Reactant: C=NOC1CS1.CC1=CB1
Product: C=[N+](OC1CS1)[BH-]1C=C1C
Barrier: -0.5 ± 0.7 kcal/mol
Reaction energy: -5.5 ± 0.7 kcal/mol

Reactant: CC1C(=O)C=C1O
Product: C/C=C(\O)C=C=O
Barrier: 25.8 ± 0.3 kcal/mol
Reaction energy: 4.2 ± 0.3 kcal/mol

Reactant: CC1C(=O)C=C1O
Product: CC1C(=O)CC1=O
Barrier: 69.0 ± 0.3 kcal/mol
Reaction energy: -4.7 ± 0.3 kcal/mol

Reactant: CC1C(=O)C=C1O
Product: CCC(=O)C=C=O
Barrier: 71.9 ± 0.4 kcal/mol
Reaction energy: -12.3 ± 0.3 kcal/mol

Reactant: CC1C(=O)C=C1O
Product: C#CO.CC=C=O
Barrier: 76.2 ± 0.3 kcal/mol
Reaction energy: 55.5 ± 0.3 kcal/mol

Reactant: CC1C(=O)C=C1O
Product: CC1=C(O)C=C1O
Barrier: 90.9 ± 0.3 kcal/mol
Reaction energy: 50.5 ± 0.3 kcal/mol

Reactant: C=C(O)[C-]1C2O[S+]12.NOC(=O)SN
Product: NOC(O)(C/C([O-])=C1\C2O[S+]12)SN
Barrier: 22.7 ± 0.9 kcal/mol
Reaction energy: -13.1 ± 0.9 kcal/mol

Reactant: C=C(O)[C-]1C2O[S+]12.NOC(=O)SN
Product: NO[C@]1(SN)CC(O)=C2SO[C@@H]2O1
Barrier: 30.9 ± 0.9 kcal/mol
Reaction energy: -3.4 ± 0.9 kcal/mol

Reactant: C=C(O)[C-]1C2O[S+]12.NOC(=O)SN
Product: NOC(OC/C([O-])=C1\C2O[S+]12)SN
Barrier: 66.7 ± 1.0 kcal/mol
Reaction energy: 4.5 ± 0.9 kcal/mol